Calculated reaction path (gas phase, electronic energies; from a machine-learned potential, ±2 kJ/mol)

NC1NCC=C1C=O → NC1NC=C/C1=C/O

16
reactant, positions in Å
N -1.638 0.218 0.874
C -0.307 -0.360 0.747
N 0.683 0.550 1.327
C 1.266 1.332 0.225
C 0.926 0.557 -1.016
C 0.049 -0.412 -0.723
C -0.597 -1.295 -1.688
O -1.497 -2.056 -1.393
H -2.317 -0.413 0.463
H -1.862 0.321 1.855
H -0.218 -1.341 1.223
H 1.413 -0.006 1.748
H 0.814 2.325 0.173
H 2.337 1.468 0.369
H 1.286 0.800 -2.006
H -0.225 -1.233 -2.725

16
transition state, 190 kJ/mol above the reactant
N -1.235 0.576 0.713
C -0.158 -0.473 0.776
N 0.909 0.307 1.391
C 1.166 1.226 0.263
C 1.019 0.478 -0.933
C 0.244 -0.636 -0.670
C -0.545 -1.390 -1.587
O -1.563 -1.992 -1.251
H -1.988 0.293 0.100
H -1.571 0.844 1.629
H -0.462 -1.352 1.333
H 1.710 -0.308 1.518
H -0.343 1.405 0.322
H 1.860 2.037 0.413
H 1.289 0.827 -1.920
H -0.219 -1.389 -2.642

16
product, -10 kJ/mol relative to the reactant
N -1.497 0.118 1.007
C -0.112 -0.210 0.710
N 0.886 0.753 1.207
C 1.817 0.966 0.169
C 1.408 0.454 -1.003
C 0.147 -0.233 -0.783
C -0.695 -0.772 -1.676
O -1.883 -1.346 -1.360
H -2.091 -1.070 -0.449
H -1.669 0.078 2.004
H 0.068 -1.201 1.142
H 1.294 0.512 2.097
H -1.682 1.069 0.710
H 2.701 1.549 0.370
H 1.899 0.582 -1.954
H -0.479 -0.795 -2.735

Changing bonds at start, saddle and product (Å; atoms numbered as listed): N1-H9 1.01, 1.01, 1.97; C4-H13 1.09, 1.52, 3.54; N1-H13 3.31, 1.28, 1.01; O8-H9 2.61, 2.69, 0.97


NCC(N)C=C=O → NC1C=C(O)NC1

15
reactant, positions in Å
N -1.468 -0.989 -0.056
C -0.930 0.316 0.299
C 0.568 0.205 0.560
N 1.201 1.488 0.853
C 1.288 -0.414 -0.605
C 0.771 -1.203 -1.527
O 0.447 -1.900 -2.399
H -1.498 -1.602 0.748
H -2.408 -0.921 -0.418
H -1.081 0.987 -0.548
H -1.402 0.775 1.177
H 0.712 -0.418 1.450
H 1.091 2.110 0.060
H 0.753 1.928 1.647
H 2.352 -0.247 -0.700

15
transition state, 145 kJ/mol above the reactant
N -1.100 -0.971 -0.287
C -0.917 0.290 0.463
C 0.620 0.330 0.714
N 1.193 1.660 0.809
C 1.152 -0.423 -0.486
C 0.165 -1.134 -1.050
O -0.234 -1.794 -2.090
H -1.216 -1.761 0.343
H -1.380 -1.374 -1.453
H -1.191 1.118 -0.187
H -1.525 0.311 1.365
H 0.848 -0.173 1.661
H 0.985 2.196 -0.024
H 0.835 2.164 1.609
H 2.160 -0.323 -0.847

15
product, -33 kJ/mol relative to the reactant
N -1.236 -0.777 -0.269
C -0.893 0.325 0.653
C 0.656 0.391 0.731
N 1.226 1.730 0.751
C 1.038 -0.381 -0.503
C -0.026 -1.047 -0.950
O -0.078 -1.949 -1.952
H -1.558 -1.599 0.226
H -0.992 -1.987 -2.250
H -1.249 1.262 0.220
H -1.377 0.186 1.617
H 1.023 -0.112 1.631
H 0.879 2.264 -0.037
H 0.955 2.223 1.593
H 2.028 -0.413 -0.924

Bond lengths, start to saddle to product (Å; atoms in order): N1-H9 1.01, 1.27, 2.33; N1-C6 2.69, 1.49, 1.41; O7-H9 3.61, 1.38, 0.96


C/C=C(\S)C(C)(C#N)CC → CCC(=S)C(C)(C#N)CC

23
reactant, positions in Å
C -0.782 -2.978 -0.402
C -0.358 -1.547 -0.490
C 0.171 -0.823 0.504
S 0.338 -1.548 2.114
C 0.586 0.645 0.360
C -0.156 1.531 1.376
C 2.026 0.716 0.676
N 3.150 0.778 0.945
C 0.411 1.207 -1.068
C -1.022 1.557 -1.454
H -0.568 -3.493 -1.337
H -1.857 -3.058 -0.229
H -0.273 -3.494 0.408
H -0.514 -1.062 -1.443
H 1.505 -0.967 2.423
H 0.117 2.574 1.222
H -1.230 1.418 1.240
H 0.092 1.248 2.394
H 0.846 0.504 -1.778
H 1.020 2.112 -1.127
H -1.708 0.726 -1.299
H -1.390 2.403 -0.880
H -1.059 1.833 -2.506

23
transition state, 224 kJ/mol above the reactant
C -0.580 -2.950 -0.263
C -0.073 -1.573 -0.444
C 0.163 -0.727 0.675
S -0.186 -1.260 2.307
C 0.576 0.759 0.429
C -0.131 1.686 1.426
C 2.029 0.858 0.654
N 3.176 0.932 0.789
C 0.313 1.245 -1.013
C -1.161 1.300 -1.392
H -0.535 -3.522 -1.186
H -1.610 -2.908 0.105
H -0.028 -3.461 0.531
H 0.210 -1.226 -1.427
H 1.096 -1.430 0.766
H 0.106 2.721 1.180
H -1.207 1.540 1.369
H 0.186 1.472 2.441
H 0.872 0.631 -1.719
H 0.745 2.244 -1.091
H -1.660 0.344 -1.234
H -1.692 2.052 -0.811
H -1.265 1.561 -2.444

23
product, -13 kJ/mol relative to the reactant
C -0.000 -3.093 -0.029
C 0.309 -1.648 -0.378
C -0.119 -0.620 0.638
S -1.139 -0.949 1.851
C 0.451 0.792 0.412
C 0.066 1.792 1.501
C 1.921 0.679 0.409
N 3.075 0.602 0.401
C 0.026 1.314 -0.987
C -1.481 1.383 -1.182
H 0.377 -3.748 -0.812
H -1.071 -3.254 0.074
H 0.468 -3.372 0.913
H -0.183 -1.384 -1.321
H 1.379 -1.523 -0.561
H 0.526 2.754 1.279
H -1.013 1.907 1.547
H 0.407 1.454 2.476
H 0.475 0.681 -1.752
H 0.468 2.304 -1.105
H -1.949 0.408 -1.055
H -1.946 2.072 -0.480
H -1.706 1.733 -2.188

Changing bonds at start, saddle and product (Å; atoms numbered as listed): S4-H15 1.34, 2.01, 3.53; C2-H15 3.51, 1.69, 1.09